Computed reactions, easiest found (electronic energies, gas phase; products apart, ions in contact; ±0.6 kcal/mol)

Reactant: CC1=CC=C2CN=CC12
Product: CC1C=CC2=C1C=NC2
Reaction energy: -7.0 kcal/mol
Barrier: 25.9 kcal/mol

Reactant: CC1=CC=C2CN=CC12
Product: CC1=C2C=NCC2C=C1
Reaction energy: -3.6 kcal/mol
Barrier: 26.9 kcal/mol

Reactant: CC1=CC=C2CN=CC12
Product: CC1=CC2(C=C1)C=NC2
Reaction energy: 16.5 kcal/mol
Barrier: 44.1 kcal/mol

Reactant: CC1=CC=C2CN=CC12
Product: CC1=CC=C2CN[C]C12
Reaction energy: 31.3 kcal/mol
Barrier: 77.0 kcal/mol

Reactant: CC1=CC=C2CN=CC12
Product: C=C1C=C[C@@H]2CN=C[C@H]12
Reaction energy: -9.2 kcal/mol
Barrier: 78.1 kcal/mol

Reactant: C[C@@H]([SiH2]C=O)[C@@H](N)Cl
Product: CC(C=N)[SiH2]C=O.Cl
Reaction energy: 16.8 kcal/mol
Barrier: 20.0 kcal/mol

Reactant: C[C@@H]([SiH2]C=O)[C@@H](N)Cl
Product: CC(C=[NH2+])[SiH2]C=O.[Cl-]
Reaction energy: 11.4 kcal/mol
Barrier: 22.0 kcal/mol

Reactant: C[C@@H]([SiH2]C=O)[C@@H](N)Cl
Product: C/C=C\N.O=C[SiH2]Cl
Reaction energy: -3.3 kcal/mol
Barrier: 22.2 kcal/mol

Reactant: C[C@@H]([SiH2]C=O)[C@@H](N)Cl
Product: C[C@@H](/[SiH]=C\O)[C@@H](N)Cl
Reaction energy: 20.0 kcal/mol
Barrier: 62.2 kcal/mol

Reactant: CCC1(Cl)C=NC(NC)=C1
Product: CCC1=CC(NC)=NC1Cl
Reaction energy: -9.3 kcal/mol
Barrier: 12.4 kcal/mol

Reactant: CCC1(Cl)C=NC(NC)=C1
Product: CCC1N=C(NC)C=C1Cl
Reaction energy: -8.3 kcal/mol
Barrier: 40.0 kcal/mol

Reactant: CCC1(Cl)C=NC(NC)=C1
Product: CCC1C(Cl)=CN=C1NC
Reaction energy: -5.0 kcal/mol
Barrier: 54.1 kcal/mol

Reactant: CCC1(Cl)C=NC(NC)=C1
Product: C=C.CNc1cc(Cl)c[nH]1
Reaction energy: 19.4 kcal/mol
Barrier: 60.1 kcal/mol

Reactant: CC1(C/N=C\Cl)CCCN1
Product: Cl.[C-]#[N+]CC1(C)CCCN1
Reaction energy: 16.8 kcal/mol
Barrier: 31.3 kcal/mol